Calculated start, saddle point and product (gas phase, electronic energies; machine-learned potential, ±0.7 kcal/mol)

OC[C@H]1[C@H]2[C@@H]1[C@@H]2[C@H]1CO1 → O=CC[C@H]1[C@@H]2[C@@H](CO)[C@H]12

Start (Å)
C 0.21 0.60 0.71
C 1.55 0.39 0.09
C 0.31 -0.02 -0.65
C -0.37 -0.75 0.47
C 2.34 1.58 -0.39
O 1.55 2.66 -0.85
C -1.85 -0.87 0.40
C -2.51 -2.17 0.37
O -2.49 -1.39 1.57
H -0.28 1.52 0.98
H 2.17 -0.40 0.49
H -0.10 0.33 -1.58
H 0.13 -1.62 0.90
H 3.05 1.26 -1.16
H 2.92 1.98 0.44
H 1.13 2.39 -1.67
H -2.37 -0.02 -0.04
H -3.48 -2.27 -0.09
H -1.90 -3.07 0.40

Saddle point (Å), 58.4 kcal/mol above the start
C 0.34 0.49 0.60
C 1.58 0.20 -0.16
C 0.25 0.07 -0.82
C -0.44 -0.76 0.24
C 2.51 1.34 -0.54
O 1.83 2.53 -0.88
C -1.89 -0.70 0.29
C -2.71 -1.75 0.92
O -3.75 -1.31 1.63
H -0.01 1.40 1.07
H 2.12 -0.72 0.07
H -0.20 0.59 -1.65
H 0.01 -1.71 0.50
H 3.17 1.01 -1.35
H 3.13 1.59 0.32
H 1.45 2.43 -1.76
H -2.37 0.24 0.08
H -2.95 -2.54 0.18
H -2.06 -2.28 1.65

Product (Å), -21.7 kcal/mol from the start
C 0.22 0.26 0.56
C 1.52 0.08 -0.14
C 0.25 -0.08 -0.91
C -0.47 -0.96 0.05
C 2.41 1.27 -0.38
O 1.70 2.48 -0.58
C -1.98 -0.97 0.03
C -2.54 -1.26 1.40
O -3.43 -0.63 1.92
H -0.19 1.14 1.01
H 2.09 -0.83 0.07
H -0.16 0.50 -1.72
H -0.02 -1.93 0.28
H 3.08 1.07 -1.22
H 3.03 1.44 0.50
H 1.27 2.44 -1.44
H -2.39 -0.02 -0.32
H -2.33 -1.76 -0.64
H -2.06 -2.10 1.94

Bond lengths, start to saddle to product (Å; atoms in order): C7-O9 1.43, 2.38, 2.40; C8-H18 1.08, 1.11, 2.11; C7-H18 2.21, 2.12, 1.09


O=[N+]([O-])[C@@H]1[C@H]2[C@H](C(F)F)[C@H]21 → O=NO[C@@H]1[C@H]2[C@H](C(F)F)[C@@H]12 ([1,2] shift of a group)

Start (Å)
C 0.60 0.43 0.20
C -0.55 -0.24 0.88
C -0.41 -0.29 -0.61
C 1.01 -0.74 -0.63
C -1.63 0.63 1.45
F -1.27 1.02 2.70
F -1.79 1.75 0.70
N 1.75 -0.41 -1.86
O 2.60 -1.21 -2.21
O 1.47 0.63 -2.44
H 0.93 1.45 0.17
H -0.38 -1.14 1.47
H -1.04 0.04 -1.41
H 1.36 -1.68 -0.23
H -2.59 0.13 1.52

Saddle point (Å), 59.9 kcal/mol above the start
C 0.81 0.09 0.73
C -0.57 -0.36 1.15
C -0.20 -1.03 -0.15
C 1.17 -1.03 -0.00
C -1.68 0.66 1.14
F -1.55 1.45 2.23
F -1.57 1.44 0.04
N 1.31 0.08 -2.36
O 1.41 0.20 -3.58
O 1.76 1.02 -1.62
H 1.19 1.09 0.59
H -0.60 -1.00 2.01
H -0.75 -1.07 -1.08
H 2.02 -1.35 -0.57
H -2.68 0.22 1.15

Product (Å), 2.2 kcal/mol from the start
C 0.58 0.62 0.27
C -0.54 -0.04 1.00
C -0.35 -0.29 -0.46
C 1.11 -0.58 -0.41
C -1.70 0.81 1.42
F -1.41 1.42 2.60
F -1.95 1.78 0.51
N 1.76 -1.41 -2.47
O 2.36 -1.19 -3.45
O 1.84 -0.28 -1.57
H 0.81 1.66 0.12
H -0.32 -0.83 1.71
H -1.00 -0.10 -1.30
H 1.50 -1.43 0.14
H -2.62 0.24 1.57

Bond lengths, start to saddle to product (Å; atoms in order): C4-N8 1.48, 2.61, 2.31; C4-O10 2.32, 2.68, 1.41